Calculated reaction energies (electronic energies, gas phase; products apart; closed-shell steps only; ±0.7 kcal/mol)

C[C@@H]1C[C@H](F)C[C:2](C[SH:3])=[CH:1]1 → C[C@@H]1C[C@H](F)C[C@:2]2(C[S:3]2)[CH2:1]1 (rearrangement): broken S3–H4; formed C1–H4, C2–S3; ΔE = -4.4 kcal/mol

C[C@@H]1C[C@H](F)C[C:2](C[SH:3])=[CH:1]1 → C[C@@H]1C[C@H](F)C[C@@H:2]2C[S:3][C@@H:1]12 (rearrangement): broken S3–H4; formed C1–S3, C2–H4; ΔE = 4.7 kcal/mol

C[C@H]1C=C(CS)C[C@@H:1]([F:2])[CH2:3]1 → CC1C=C(CS)C[CH:1]=[CH:3]1.[FH:2] (loss of hydrogen fluoride): broken C1–F2, C3–H4; formed F2–H4; ΔE = 13.6 kcal/mol